Calculated barriers (gas phase, electronic energies; relative to separate molecules; closed-shell steps only; machine-learned potential)

reactant: C=C1NC[C@@]2(Cl)O[C@@]12Br
product: C=C1NCC(=O)C1(Cl)Br
barrier: 35.2 ± 0.6 kcal/mol

reactant: C=C1NC[C@@]2(Cl)O[C@@]12Br
product: [O-][C@]1(Cl)C[NH+]=C2C[C@@]21Br
barrier: 54.7 ± 0.6 kcal/mol

reactant: C=C1NC[C@@]2(Cl)O[C@@]12Br
product: CC1=NC[C@@]2(Cl)O[C@@]12Br
barrier: 65.9 ± 0.6 kcal/mol

reactant: C=C1NC[C@@]2(Cl)O[C@@]12Br
product: C=C(Cl)C1(Br)OCC1=N
barrier: 72.7 ± 2.1 kcal/mol

reactant: C=C1NC[C@@]2(Cl)O[C@@]12Br
product: CC1=C(Br)OC(Cl)=CN1
barrier: 81.7 ± 0.7 kcal/mol

reactant: C=C1NC[C@@]2(Cl)O[C@@]12Br
product: CC1=[NH+][CH-][C@@]2(Cl)O[C@@]12Br
barrier: 90.0 ± 0.7 kcal/mol

* * *

reactant: CCC1=N/C(=N\OC)C=CC1
product: CONC1=NC2(CC=C1)CC2
barrier: 109.1 ± 0.8 kcal/mol

* * *

reactant: C/C(S)=C\C#N.CN1CC(=S)O1
product: CC(=S)[C@@H](C#N)[C@]1(S)CN(C)O1
barrier: 26.8 ± 0.9 kcal/mol

reactant: C/C(S)=C\C#N.CN1CC(=S)O1
product: CN1C=C(SC(C)(S)CC#N)O1
barrier: 37.7 ± 0.8 kcal/mol

reactant: C/C(S)=C\C#N.CN1CC(=S)O1
product: CN1C[C@@]2(N=C=C[C@@](C)(S)S2)O1
barrier: 42.2 ± 0.8 kcal/mol

reactant: C/C(S)=C\C#N.CN1CC(=S)O1
product: CC(S)=C=C=NSC1CN(C)O1
barrier: 63.0 ± 0.8 kcal/mol